[R]C(C)Cl with dimethylborane: calculated barriers against R (gas phase, no zero-point energy; reactants and products apart; lowest routes found; ±0.02 eV)

R = fluoro: CBC.CC(F)Cl → CB(C)C(C)(F)Cl.[H][H]

R,barrier relative to R = H / eV,reaction energy / eV
trifluoromethyl,0.29,0.08
fluoro,0.26,0.05
chloro,0.20,0.02
difluoromethyl,0.16,0.06
H,0.00,0.09
(R = H: 1.25 eV)